Calculated reactions, lowest barriers found (electronic energies, gas phase; reactants and products apart; closed-shell steps only; from a machine-learned potential)

{
 "reactant": "O=C1CC(Br)=C1F",
 "reactions_kcal_mol": [
  {
   "product": "C=C(Br)C(F)=C=O",
   "barrier": 30.3,
   "reaction_energy": 10.2,
   "error": 0.5,
   "type": "ring opening"
  },
  {
   "product": "O=C=C/C(Br)=C/F",
   "barrier": 77.6,
   "reaction_energy": -0.2,
   "error": 0.6
  },
  {
   "product": "OC1=CC(Br)=C1F",
   "barrier": 94.6,
   "reaction_energy": 50.8,
   "error": 0.5,
   "type": "[1,3] hydrogen shift"
  },
  {
   "product": "O=C1C/C1=C(/F)Br",
   "barrier": 122.2,
   "reaction_energy": 29.2,
   "error": 0.7
  }
 ]
}

{
 "reactant": "C=C1NC1(F)F.PCC1=CC1",
 "reactions_kcal_mol": [
  {
   "product": "FC1(F)N=C1CC1(CP)CC1",
   "barrier": 19.3,
   "reaction_energy": -58.8,
   "error": 0.8,
   "type": "addition"
  }
 ]
}

{
 "reactant": "C[C@H](CO)[C@](C)(N)CF",
 "reactions_kcal_mol": [
  {
   "product": "CC(=N)C(C)CO.CF",
   "barrier": 85.3,
   "reaction_energy": 16.9,
   "error": 2.1,
   "type": "loss of fluoromethane"
  },
  {
   "product": "C=O.CCC(C)(N)CF",
   "barrier": 94.0,
   "reaction_energy": 20.7,
   "error": 0.6,
   "type": "loss of formaldehyde"
  },
  {
   "product": "CC(=N)CF.CCCO",
   "barrier": 103.7,
   "reaction_energy": 19.3,
   "error": 0.6
  }
 ]
}

{
 "reactant": "C/N=C(\\F)SCl.OC(P)CBr",
 "reactions_kcal_mol": [
  {
   "product": "CN[C@](F)(Cl)SP[C@@H](O)CBr",
   "barrier": 31.6,
   "reaction_energy": -35.9,
   "error": 0.9
  },
  {
   "product": "C/N=C(/SCl)C(O)(P)CBr.F",
   "barrier": 70.6,
   "reaction_energy": -6.3,
   "error": 0.8
  }
 ]
}

{
 "reactant": "C=CC1=C(F)NNCC1",
 "reactions_kcal_mol": [
  {
   "product": "C=CC(=C)C(=N)F.C=N",
   "barrier": 38.2,
   "reaction_energy": 9.5,
   "error": 0.6,
   "type": "retro-[4+2] cycloaddition"
  },
  {
   "product": "C=CC1=C=NNCC1.F",
   "barrier": 80.4,
   "reaction_energy": 46.4,
   "error": 0.6,
   "type": "loss of hydrogen fluoride"
  },
  {
   "product": "C/C=C1\\CCN=[NH+][C-]1F",
   "barrier": 82.1,
   "reaction_energy": 13.7,
   "error": 0.6,
   "type": "[1,6] hydrogen shift"
  }
 ]
}

{
 "reactant": "CN(C#N)PO.O=C1NCN1O",
 "reactions_kcal_mol": [
  {
   "product": "CN(C#N)P(O)N(O)CNC=O",
   "barrier": 44.5,
   "reaction_energy": -32.4,
   "error": 0.9
  }
 ]
}

{
 "reactant": "C[C@]12NN=C1P[C@@H]2P",
 "reactions_kcal_mol": [
  {
   "product": "CC1=C(N=N)PC1P",
   "barrier": 22.6,
   "reaction_energy": -27.1,
   "error": 0.6,
   "type": "ring opening"
  },
  {
   "product": "CC(=N)C(P)PC#N",
   "barrier": 26.4,
   "reaction_energy": -67.6,
   "error": 2.1
  }
 ]
}

{
 "reactant": "CC/C(C#CO)=C/S",
 "reactions_kcal_mol": [
  {
   "product": "CCC(=C=CO)C=S",
   "barrier": 26.7,
   "reaction_energy": -7.9,
   "error": 0.6,
   "type": "[1,5] hydrogen shift"
  }
 ]
}

{
 "reactant": "C#CN(N=C)OCCF",
 "reactions_kcal_mol": [
  {
   "product": "C=C=NN=C.O=CCF",
   "barrier": 27.2,
   "reaction_energy": -38.0,
   "error": 0.6
  },
  {
   "product": "C#N.C=C=NOCCF",
   "barrier": 29.3,
   "reaction_energy": -28.6,
   "error": 0.7,
   "type": "loss of hydrogen cyanide"
  },
  {
   "product": "C#C/N=N/C.O=CCF",
   "barrier": 31.5,
   "reaction_energy": -20.3,
   "error": 0.7
  },
  {
   "product": "FCCO[N+]1=NCC=[C-]1",
   "barrier": 37.5,
   "reaction_energy": -0.6,
   "error": 0.6,
   "type": "ring closure (ring of 5)"
  }
 ]
}

{
 "reactant": "C[C@@H]1C[C@@H](CS)C1",
 "reactions_kcal_mol": [
  {
   "product": "C=CC.C=CCS",
   "barrier": 67.2,
   "reaction_energy": 21.8,
   "error": 2.1,
   "type": "retro-[2+2] cycloaddition"
  },
  {
   "product": "CC(C)CC1CS1",
   "barrier": 70.1,
   "reaction_energy": -8.0,
   "error": 0.5
  },
  {
   "product": "C=C1CC(C)C1.S",
   "barrier": 74.8,
   "reaction_energy": 21.4,
   "error": 0.5,
   "type": "loss of hydrogen sulfide"
  },
  {
   "product": "C[C@H]1CC[C@H](S)C1",
   "barrier": 76.2,
   "reaction_energy": -18.7,
   "error": 2.1
  }
 ]
}

{
 "reactant": "CC(=O)O[C@](C)(N)[C@@H](C)Cl",
 "reactions_kcal_mol": [
  {
   "product": "CC(=N)C(C)Cl.CC(=O)O",
   "barrier": 21.4,
   "reaction_energy": 14.7,
   "error": 0.7,
   "type": "loss of acetic acid"
  },
  {
   "product": "C=C(N)C(C)Cl.CC(=O)O",
   "barrier": 33.4,
   "reaction_energy": 17.5,
   "error": 0.7,
   "type": "loss of acetic acid"
  },
  {
   "product": "C/C(N)=C(/C)Cl.CC(=O)O",
   "barrier": 34.5,
   "reaction_energy": 17.9,
   "error": 0.7,
   "type": "loss of acetic acid"
  },
  {
   "product": "CC(=O)C(C)Cl.CC(N)=O",
   "barrier": 44.1,
   "reaction_energy": 11.4,
   "error": 0.7
  },
  {
   "product": "C=CC(C)(N)OC(C)=O.Cl",
   "barrier": 56.9,
   "reaction_energy": 21.9,
   "error": 0.7,
   "type": "loss of hydrogen chloride"
  },
  {
   "product": "C=C(O)O[C@](C)(N)[C@@H](C)Cl",
   "barrier": 73.3,
   "reaction_energy": 28.8,
   "error": 0.7,
   "type": "[1,3] hydrogen shift"
  },
  {
   "product": "C=C=O.C[C@@H](Cl)[C@@](C)(N)O",
   "barrier": 77.5,
   "reaction_energy": 37.9,
   "error": 0.7,
   "type": "loss of ketene"
  }
 ]
}

{
 "reactant": "CO/C=C(/C)COCF",
 "reactions_kcal_mol": [
  {
   "product": "C=C(C)COC.O=CF",
   "barrier": 44.5,
   "reaction_energy": -1.4,
   "error": 0.7
  },
  {
   "product": "CC(C)(C=O)COCF",
   "barrier": 76.8,
   "reaction_energy": -19.5,
   "error": 0.6,
   "type": "[1,3] shift of a group"
  },
  {
   "product": "COC[C@]1(C)CO[C@@H]1F",
   "barrier": 99.2,
   "reaction_energy": -0.7,
   "error": 0.6
  }
 ]
}